Lowest calculated barriers found (gas phase, electronic energies; reactants and products apart; closed-shell steps only; machine-learned potential)

Start: C[C@@H](F)[C@](N)(F)SC(=N)N
→ CC(F)C(=N)F.NC(N)=S: reaction energy 13 ± 3 kJ/mol, barrier 81 ± 3 kJ/mol
→ CC(F)C(=N)SC(=N)N.F: reaction energy 38 ± 3 kJ/mol, barrier 170 ± 3 kJ/mol
→ CC(F)C(N)=S.N=C(N)F: reaction energy 1 ± 3 kJ/mol, barrier 197 ± 3 kJ/mol
→ C[C@@H](F)[C@](N)(F)S.N=C=N: reaction energy 85 ± 3 kJ/mol, barrier 214 ± 3 kJ/mol

Start: C/C(CN)=N\N.C=NOCNC
→ C=C(CN)N(N)CNOCNC: reaction energy 18 ± 4 kJ/mol, barrier 194 ± 4 kJ/mol

Start: NC[C@@H](F)O[C@@H](O)CSCF
→ NCC(O)F.O=CCSCF: reaction energy 40 ± 3 kJ/mol, barrier 202 ± 3 kJ/mol
→ NCC(F)O/C=C/SCF.O: reaction energy 82 ± 3 kJ/mol, barrier 291 ± 3 kJ/mol
→ CSCF.NCC(F)OC=O: reaction energy 19 ± 3 kJ/mol, barrier 348 ± 3 kJ/mol

Start: CC(C)([OH2+])[SiH3]
→ CC(C)[SiH2][OH2+]: reaction energy -151 ± 2 kJ/mol, barrier 72 ± 1 kJ/mol